Computed barriers and reaction energies (electronic energies, gas phase; products apart)

COC(=[CH2:1])[PH:2]Br → CO/C([CH3:1])=[P:2]\Br ([1,3] hydrogen shift): broken P2-H3; formed C1-H3; Ea = 45.2 ± 0.4 kcal/mol   ΔE = -4.0 ± 0.4 kcal/mol

CO[C:2](=[CH2:1])[PH:3]Br → CO[CH:2]1[CH2:1][P:3]1Br (rearrangement): broken P3-H4; formed C1-P3, C2-H4; Ea = 54.7 ± 0.4 kcal/mol   ΔE = -1.8 ± 0.4 kcal/mol

COC(=[CH2:1])[PH:2][Br:3] → COC([CH2:1][Br:3])=[PH:2] ([1,3] shift of a group): broken P2-Br3; formed C1-Br3; Ea = 54.9 ± 2.1 kcal/mol   ΔE = 13.4 ± 0.4 kcal/mol

C=[C:1]([O:2]C)[PH:3]Br → C=[C:1]=[P:3]Br.C[OH:2] (loss of methanol): broken C1-O2, P3-H4; formed O2-H4; Ea = 57.9 ± 0.4 kcal/mol   ΔE = 24.6 ± 0.4 kcal/mol

BrP[C:2](O[CH3:3])=[CH2:1] → BrP[CH:2]1O[CH2:3][CH2:1]1 (rearrangement): broken C3-H4; formed C1-C3, C2-H4; Ea = 82.6 ± 0.4 kcal/mol   ΔE = 4.6 ± 0.4 kcal/mol

CCC(=[O:1])[S:2][CH:3](CF)[NH2:4] → CCC([OH:1])=[S:2].FC[CH:3]=[NH:4] (fragmentation): broken S2-C3, N4-H5; formed O1-H5; Ea = 29.1 ± 0.6 kcal/mol   ΔE = 25.0 ± 0.6 kcal/mol

CC[C:1](=O)[S:2]C(CF)[NH2:3] → CC[C:1](=O)[NH2+:3]C(CF)[S-:2] ([1,3] shift of a group): broken C1-S2; formed C1-N3; Ea = 31.3 ± 0.6 kcal/mol   ΔE = 27.3 ± 0.6 kcal/mol

CCC(=[O:1])[S:2][CH:3](N)[CH2:4]F → CCC([OH:1])=[S:2].N/[CH:3]=[CH:4]\F (fragmentation): broken S2-C3, C4-H5; formed O1-H5; Ea = 41.6 ± 0.6 kcal/mol   ΔE = 25.6 ± 0.6 kcal/mol

CCC(=O)[S:1][CH:2](CF)[NH2:3] → CCC(=O)[SH:1].FC[CH:2]=[NH:3] (fragmentation): broken S1-C2, N3-H4; formed S1-H4; Ea = 47.2 ± 0.6 kcal/mol   ΔE = 22.6 ± 0.6 kcal/mol

CC[C:1](SC(CF)[NH2:3])=[O:2] → CC[C@@:1]1([OH:2])S[C@H](CF)[NH:3]1 (rearrangement): broken N3-H4; formed C1-N3, O2-H4; Ea = 56.1 ± 0.7 kcal/mol   ΔE = 14.7 ± 0.6 kcal/mol